Computed reactions, easiest found (gas phase, electronic energies; relative to separate molecules; from a machine-learned potential)

From B[C@]12C[C@H]1C2.C/C=C1/COP1
1. C[C@@H](B[C@]12C[C@H]1C2)[C@@H]1COP1; Ea = 3.9 ± 0.8 kcal/mol, reaction energy -30.4 ± 0.8 kcal/mol  (addition)


From CC1=NC(Cl)C1=S
1. CC(=C=S)/N=C/Cl; Ea = 29.7 ± 0.5 kcal/mol, reaction energy 4.0 ± 0.5 kcal/mol  (ring opening)
2. CC1=NC=C1SCl; Ea = 63.1 ± 2.1 kcal/mol, reaction energy 37.2 ± 0.6 kcal/mol  ([1,3] shift of a group)
3. C=C1NC(Cl)C1=S; Ea = 78.8 ± 0.5 kcal/mol, reaction energy 4.5 ± 0.5 kcal/mol  ([1,3] hydrogen shift)


From BrCNC1=CN1.C=C(CCl)SC
1. CS[C@@](C)(CCl)[C@H]1N=C1NCBr; Ea = 4.5 ± 0.9 kcal/mol, reaction energy -65.3 ± 0.8 kcal/mol  (addition)
2. CS[C@@](C)(CCl)[C@]1(NCBr)C=N1; Ea = 22.7 ± 0.8 kcal/mol, reaction energy -58.3 ± 0.8 kcal/mol  (addition)